Easiest reactions found, calculated (gas phase, no zero-point energy; relative to separate molecules; products apart, ions in contact; closed-shell steps only)

# [O-]C1=C[NH+]=[SiH]C1

| product | barrier (kcal/mol) | reaction energy (kcal/mol) |
|---|---|---|
| O=C1C=N[SiH2]C1 | 41.5 ± 0.5 | -24.1 ± 0.5 |
| O=C1CN=[SiH]C1 | 60.7 ± 2.1 | +2.4 ± 0.5 |


# S=NC1=C([S-])C=[NH+]1

| product | barrier (kcal/mol) | reaction energy (kcal/mol) |
|---|---|---|
| N=CC([S-])=C=[N+]=S | 8.8 ± 2.1 | -31.4 ± 2.1 |
| S=NC1=NCC1=S | 54.9 ± 2.1 | -4.1 ± 2.1 |


# C/C=C\C=N/C.C=C(Cl)[C-]1C2O[S+]12

| product | barrier (kcal/mol) | reaction energy (kcal/mol) |
|---|---|---|
| C/N=C\[C@@H]1CC(Cl)=C2SO[C@@H]2[C@@H]1C | 21.2 ± 0.9 | -37.9 ± 0.9 |
| C=N[C@@H](/C=C\C)[C@@](C)(Cl)[C-]1C2O[S+]12 | 33.6 ± 0.9 | -22.8 ± 0.9 |
| C=N[C@@H](/C=C\C)[C@@]1(C(=C)Cl)COS1 | 43.2 ± 2.2 | -15.6 ± 0.9 |


# CCC[C@@]1(O)C[C@@H](O)CS1

| product | barrier (kcal/mol) | reaction energy (kcal/mol) |
|---|---|---|
| CCCC(=O)CC(O)CS | 45.1 ± 0.7 | +2.2 ± 0.7 |
| CCCC(C)(O)SCC=O | 91.4 ± 0.7 | +11.5 ± 0.7 |
| CCCC(O)(CC=O)SC | 101.5 ± 0.7 | +11.0 ± 0.7 |


# C=N[C@@H]1CC[C@]([SiH3])(Cl)O1

| product | barrier (kcal/mol) | reaction energy (kcal/mol) |
|---|---|---|
| C=N[C@@H]1CC[C@H]([SiH2]Cl)O1 | 24.7 ± 0.6 | -32.4 ± 0.6 |
| O=C([SiH3])CC/C=N\CCl | 33.1 ± 0.6 | +10.1 ± 0.6 |
| C=NC1CC=C([SiH3])O1.Cl | 33.7 ± 0.6 | +16.3 ± 0.6 |


# CCN[C@@H](C)[C@@H](O)Br

| product | barrier (kcal/mol) | reaction energy (kcal/mol) |
|---|---|---|
| Br.CCNC(C)C=O | 33.3 ± 0.6 | +17.6 ± 0.6 |


# CCCC(Br)N(C)C#N

| product | barrier (kcal/mol) | reaction energy (kcal/mol) |
|---|---|---|
| Br.CC/C=C/N(C)C#N | 37.5 ± 0.6 | +20.8 ± 0.7 |
| CCC(Br)CN(C)C#N | 65.0 ± 0.6 | +3.0 ± 0.6 |
| C[C@@H]1C[C@H](Br)N(C)[C]N1 | 82.0 ± 0.7 | +15.8 ± 0.6 |
| [CH2-][NH+](C#N)C(Br)CCC | 98.4 ± 0.6 | +84.1 ± 0.6 |


# CCPCC(C)(C)C

| product | barrier (kcal/mol) | reaction energy (kcal/mol) |
|---|---|---|
| C=C.CC(C)(C)CP | 75.9 ± 0.6 | +28.8 ± 0.6 |
| C.C=PCC(C)(C)C | 89.0 ± 2.1 | +20.0 ± 0.6 |


# C[C@@H]1CO[C@H]1P.N=C1SOC1O

| product | barrier (kcal/mol) | reaction energy (kcal/mol) |
|---|---|---|
| CC1COC1[PH2]1SOC(O)C1=N | 35.8 ± 0.8 | -2.7 ± 0.8 |


# CN=C=C1[SiH2]C=CCS1

| product | barrier (kcal/mol) | reaction energy (kcal/mol) |
|---|---|---|
| C=CC1[SiH2]C(=S)/C1=N\C | 47.9 ± 0.6 | +19.6 ± 0.6 |
| CN=C=C[SiH2]/C=C\C=S | 66.7 ± 0.8 | +13.7 ± 0.6 |
| CN=C=C[SiH]1C=CCS1 | 73.5 ± 0.7 | -27.9 ± 0.6 |


# CCC(Cl)OO.Cc1ccc[nH]1

| product | barrier (kcal/mol) | reaction energy (kcal/mol) |
|---|---|---|
| CC1=[NH+]C(O)C=C1.CCC=O.[Cl-] | 19.4 ± 0.9 | -55.3 ± 0.8 |
| CC[C@@H](Cl)OO[C@H]1CC=C(C)N1 | 39.6 ± 0.9 | -2.6 ± 0.9 |
| C[C@@H]1C=C[C@@H](CC[C@@H](Cl)OO)N1 | 76.4 ± 0.8 | +6.6 ± 0.8 |


# C=C1CNOC1=O

| product | barrier (kcal/mol) | reaction energy (kcal/mol) |
|---|---|---|
| CC12CN1OC2=O | 90.5 ± 0.5 | +18.5 ± 0.5 |
| C=C1CN2OC12O | 95.1 ± 0.5 | +39.7 ± 0.5 |